[1,4] hydrogen shift: 10 computed examples (electronic energies, gas phase; closed-shell steps only)

barrier in kcal/mol
CCC(=C=S)N(N)CN → CC/C(=C\[S-])N(N)C=[NH2+]: 27.4 ± 0.6
C/C(O)=C1\C(C)C(=O)N1C → C/C([O-])=C1\C(C)C(=O)[NH+]1C: 37.0 ± 0.7
OC#CN=C=CO → [O-]C=C=[NH+]C#CO: 39.0 ± 0.5
CCC1=CCON1S → CCC1=[N+]([S-])OCC1: 46.4 ± 0.6
CCOC(C)C(=C=N)OCF → CCOC(C)[C-](C=N)/[O+]=C/F: 47.3 ± 0.8
C=C(F)CN/C(F)=C\F → C=C(F)[CH-]/[NH+]=C(/F)CF: 51.8 ± 0.6
C=C(P)C1=C(Cl)CCO1 → C=C([PH-])C1=[O+]CCC1Cl: 54.5 ± 2.1
CCC(C)=C=C=NC → C=N[C]/C=C(\C)CC: 54.7 ± 0.6
OCC1=C(Cl)CNS1 → OCC1=S=NCC1Cl: 57.3 ± 0.6
C=CO/C(F)=C\OC → C=[C-]/[O+]=C(/F)COC: 65.5 ± 0.6